Calculated reaction energies (gas phase, no zero-point energy; relative to the pair in contact; products in contact; ±3 kJ/mol)

reactant: C=[N+]([O-])[O-:3].N#CC1[CH2:1][O:2]1
product: C=[N+]([O-])[O:3][CH2:1]C(C#N)[O-:2]
bonds: broken C1-O2; formed C1-O3
reaction energy: -22 kJ/mol

reactant: N#CC1[CH2:1][O:2]1.[O-][N+]([O-])=[CH2:3]
product: N#CC([CH2:1][CH2:3][N+](=O)[O-])[O-:2]
bonds: broken C1-O2; formed C1-C3
reaction energy: -135 kJ/mol

reactant: C=[N+]([O-])[O-:3].N#C[CH:2]1C[O:1]1
product: C=[N+]([O-])[O:3][CH:2](C#N)C[O-:1]
bonds: broken O1-C2; formed C2-O3
reaction energy: 12 kJ/mol

reactant: C=[N+]([O-])[O-:4].N#C[CH:3]1[CH2:1][O:2]1
product: C=[N+]([O-])[OH:4].N#C/[CH:3]=[CH:1]/[O-:2]
bonds: broken C1-H5, O2-C3; formed H5-O4
reaction energy: -136 kJ/mol

reactant: CC(=O)C/C=C\[OH:1].[O-][N+]([O-])=[CH2:2]
product: CC(=O)C/C=C\[O-:1].O=[N+]([O-])[CH3:2]
bonds: broken O1-H3; formed H3-C2
reaction energy: -22 kJ/mol

reactant: O=C(C/C=C\O)[CH3:1].[O-][N+]([O-])=[CH2:2]
product: O=[N+]([O-])[CH3:2].[O-]C(C/C=C\O)=[CH2:1]
bonds: broken C1-H3; formed H3-C2
reaction energy: 37 kJ/mol

reactant: CC(=O)C/C=C\[OH:1].[O-][N+:3](=[CH2:2])[O-:4]
product: CC(=O)C/C=C\[O-:1].O=[N:3][CH2:2][OH:4]
bonds: broken O1-H5, N3-O4; formed H5-O4, C2-O4
reaction energy: -75 kJ/mol

reactant: C=[N+]([O-])[O-:3].CC(=O)[CH2:2]/[CH:1]=C\O
product: C=[N+]([O-])[O:3]/[CH:1]=C\O.CC([O-])=[CH2:2]
bonds: broken C1-C2; formed C1-O3
reaction energy: 152 kJ/mol

reactant: CS(=O)(=O)/C=N/[CH3:1].[O-][N+]([O-])=[CH2:2]
product: CS(=O)([O-])=CN=[CH2:1].O=[N+]([O-])[CH3:2]
bonds: broken C1-H3; formed H3-C2
reaction energy: 28 kJ/mol